Calculated start, saddle point and product (gas phase, electronic energies; machine-learned potential, ±2 kcal/mol)

CC1(C)CSCON1 → C=[S+]CC(C)(C)N[O-] (ring opening)

Start (Å)
C -0.22 1.19 1.28
C -0.33 -0.05 0.40
C -1.39 -1.00 0.94
C -0.70 0.31 -1.05
S 0.59 1.26 -1.88
C 1.91 0.11 -1.44
O 2.04 -0.08 -0.05
N 0.93 -0.80 0.50
H -1.14 1.77 1.22
H 0.60 1.81 0.96
H -0.06 0.88 2.31
H -2.36 -0.52 0.95
H -1.14 -1.29 1.96
H -1.46 -1.90 0.33
H -0.89 -0.60 -1.61
H -1.60 0.92 -1.06
H 1.74 -0.85 -1.93
H 2.85 0.53 -1.78
H 0.86 -1.65 -0.06

Saddle point (Å), 51.2 kcal/mol above the start
C -0.16 1.14 1.33
C -0.33 -0.10 0.48
C -1.49 -0.95 0.97
C -0.59 0.25 -1.00
S 0.54 1.40 -1.81
C 1.88 0.42 -2.16
O 2.04 -0.44 0.55
N 0.87 -0.93 0.61
H -1.03 1.79 1.22
H 0.73 1.69 1.03
H -0.05 0.86 2.38
H -2.43 -0.40 0.89
H -1.34 -1.24 2.01
H -1.60 -1.86 0.37
H -0.63 -0.66 -1.60
H -1.57 0.73 -1.06
H 1.86 -0.65 -2.00
H 2.75 0.90 -2.57
H 0.78 -1.92 0.37

Product (Å), 50.6 kcal/mol from the start
C -0.18 1.12 1.37
C -0.33 -0.10 0.49
C -1.51 -0.96 0.93
C -0.56 0.29 -0.99
S 0.62 1.42 -1.76
C 1.85 0.37 -2.30
O 2.03 -0.47 0.76
N 0.86 -0.94 0.63
H -1.06 1.75 1.28
H 0.70 1.69 1.09
H -0.07 0.82 2.41
H -2.45 -0.40 0.82
H -1.40 -1.25 1.97
H -1.59 -1.86 0.32
H -0.62 -0.61 -1.61
H -1.52 0.80 -1.05
H 2.09 -0.54 -1.77
H 2.60 0.83 -2.93
H 0.78 -1.91 0.33

Changing bonds at start, saddle and product (Å; atoms numbered as listed): C6-O7 1.41, 2.84, 3.18